Isomers by computed energy, eV (gas phase, no zero-point energy; best shapes found; ±0.03 eV)

C[C@@H]([SiH2]Cl)[C@@H]1BC(O)=CC1  0.00
C[C@@]([SiH3])(Cl)[C@@H]1BC(O)=CC1  1.54
CC([SiH3])(Cl)C1=[BH-]C(=[OH+])CC1  1.98
B/C(O)=C\C=C\C(C)([SiH3])Cl  2.50
B[C@H](CC=C=O)[C@](C)([SiH3])Cl  2.72

C/C(C=N)=N\N  0.00
CC1=CNN1N  1.92
CC1(N)C=[NH+][N-]1  1.94